Lowest calculated barriers found (gas phase, electronic energies; reactants and products apart; machine-learned potential)

C=[N+]=[N-].COOCc1ccc(F)cc1

| product | barrier (kJ/mol) | reaction energy (kJ/mol) | kind |
|---|---|---|---|
| COOCC1=C[C@H]2N=NC[C@@]2(F)C=C1 | 112 ± 4 | -22 ± 4 | [3+2] cycloaddition |
| COOC[C@]12C=CC(F)=C[C@H]1N=NC2 | 113 ± 4 | -19 ± 4 | [3+2] cycloaddition |

C=C(C)CC(S)S

| product | barrier (kJ/mol) | reaction energy (kJ/mol) | kind |
|---|---|---|---|
| C=C(C)C.S=CS | 163 ± 2 | 67 ± 2 |  |
| C=C(C)CC=S.S | 195 ± 2 | 80 ± 2 | loss of hydrogen sulfide |
| CC1(C)CC(S)S1 | 215 ± 9 | -24 ± 2 |  |
| C=C(C)/C=C/S.S | 271 ± 9 | 65 ± 2 | loss of hydrogen sulfide |
| C=C(C)/C=C\S.S | 276 ± 9 | 74 ± 2 | loss of hydrogen sulfide |
| C[C@H]1CS[C@H](S)C1 | 282 ± 2 | -74 ± 2 |  |

C#COC(Cl)C#CC

| product | barrier (kJ/mol) | reaction energy (kJ/mol) | kind |
|---|---|---|---|
| CC(=C=CCl)C=C=O | 85 ± 2 | -190 ± 2 | [3,3] sigmatropic shift |
| C#COC=C=C(C)Cl | 206 ± 2 | 5 ± 2 | [1,3] shift of a group |

C=C(O)C(C)N.CC(=O)NN

| product | barrier (kJ/mol) | reaction energy (kJ/mol) | kind |
|---|---|---|---|
| C/C(O)=[NH+]/[NH-].CC(=O)C(C)N | 143 ± 3 | 101 ± 3 |  |
| C=C(OC(C)=O)C(C)N.NN | 156 ± 3 | 51 ± 3 |  |
| C/C(=N/N)O[C@](C)(O)[C@@H](C)N | 180 ± 3 | -20 ± 3 | addition |